Calculated start, saddle point and product (gas phase, no zero-point energy; ±0.06 eV)

CSCOC(=O)CN=[N+]=[N-] → CSCOC(=O)C=N.N#N (loss of nitrogen)

Start (Å)
C 0.727 1.947 -0.516
C 0.310 0.933 0.530
O 0.810 0.813 1.614
O -0.685 0.169 0.055
C -1.124 -0.871 0.954
N 1.648 2.951 -0.004
N 2.729 2.496 0.391
N 3.759 2.219 0.770
S -2.384 -1.848 0.174
C -1.365 -2.707 -1.037
H -0.154 2.475 -0.867
H 1.144 1.402 -1.368
H -1.551 -0.420 1.848
H -0.265 -1.477 1.235
H -0.592 -3.290 -0.543
H -0.921 -2.003 -1.735
H -2.024 -3.379 -1.581

Saddle point (Å), 1.83 eV above the start
C 0.683 1.977 -0.506
C 0.241 0.962 0.545
O 0.673 0.883 1.660
O -0.687 0.139 0.024
C -1.149 -0.885 0.928
N 1.474 3.035 -0.122
N 3.211 2.180 0.444
N 4.177 2.153 0.966
S -2.408 -1.859 0.141
C -1.385 -2.713 -1.071
H -0.176 2.664 -0.708
H 0.879 1.472 -1.463
H -1.582 -0.423 1.812
H -0.300 -1.498 1.224
H -0.612 -3.296 -0.575
H -0.938 -2.003 -1.762
H -2.039 -3.384 -1.621

Product (Å), -2.07 eV from the start
C -0.462 2.280 -0.612
C -0.609 1.187 0.409
O -0.173 1.197 1.525
O -1.322 0.176 -0.127
C -1.543 -0.925 0.774
N 0.196 3.320 -0.307
N 7.047 0.826 1.509
N 7.865 0.944 2.230
S -2.580 -2.142 0.004
C -1.413 -2.794 -1.203
H 0.208 3.971 -1.090
H -0.947 2.098 -1.569
H -2.050 -0.567 1.667
H -0.579 -1.346 1.057
H -0.531 -3.191 -0.703
H -1.128 -2.026 -1.916
H -1.918 -3.602 -1.727

Changing bonds at start, saddle and product (Å; atoms numbered as listed): C1–H11 1.09, 1.12, 1.88; N6–N7 1.24, 2.02, 7.51; N6–H11 2.05, 1.79, 1.02